Easiest reactions found, calculated (electronic energies, gas phase; reactants and products apart; closed-shell steps only)

N=C=C(S)C=O.NCCCNBr
→ N=C=C(S)C(O)N(Br)CCCN: ΔE = -0.31 ± 0.04 eV, activation energy 1.33 ± 0.04 eV

C=C(C)C/C(CO)=N/O
→ C=C(C)CC(=C)N=O.O: ΔE = 1.10 ± 0.03 eV, activation energy 2.23 ± 0.03 eV
→ C=C1CC(CO)N(O)C1: ΔE = 0.03 ± 0.03 eV, activation energy 2.94 ± 0.09 eV
→ CC1COC/C(=N\O)C1: ΔE = -0.44 ± 0.03 eV, activation energy 3.09 ± 0.03 eV
→ C=C(C)C/C=N/O.C=O: ΔE = 0.93 ± 0.03 eV, activation energy 4.20 ± 0.03 eV

C#CC(N)C=C.CO[SiH3]
→ C=CC(N)/C=C/[SiH2]OC: ΔE = -2.01 ± 0.03 eV, activation energy 1.62 ± 0.03 eV
→ C#C[C@H](N)[C@@H](C)CO[SiH3]: ΔE = -1.28 ± 0.03 eV, activation energy 2.71 ± 0.03 eV

C=C(O)[C@H](F)C(=O)[C@@H]1CO1
→ O=C1C[C@@](O)([C@@H]2CO2)[C@H]1F: ΔE = 0.22 ± 0.03 eV, activation energy 1.77 ± 0.03 eV
→ C=C(O)C(F)C(=O)CC=O: ΔE = -0.97 ± 0.03 eV, activation energy 2.35 ± 0.09 eV
→ CC(=O)[C@H](F)C(=O)[C@@H]1CO1: ΔE = -0.40 ± 0.03 eV, activation energy 2.78 ± 0.03 eV
→ C=C(O)/C(F)=C(\O)C1CO1: ΔE = 0.19 ± 0.03 eV, activation energy 3.12 ± 0.03 eV
→ OC1=C(F)[C@H]([C@@H]2CO2)OC1: ΔE = 0.39 ± 0.03 eV, activation energy 3.30 ± 0.09 eV

C/C(=C\S)C(C)(C)O
→ C=C(C=S)C(C)(C)O.[H][H]: ΔE = 1.45 ± 0.02 eV, activation energy 2.47 ± 0.02 eV
→ CC(C=S)C(C)(C)O: ΔE = 0.05 ± 0.02 eV, activation energy 2.74 ± 0.02 eV
→ CC(C)=C(C)C=S.O: ΔE = 0.43 ± 0.02 eV, activation energy 2.94 ± 0.02 eV
→ CC1(C)OC1(C)CS: ΔE = 0.39 ± 0.02 eV, activation energy 3.00 ± 0.02 eV
→ C/C=C\S.CC(C)=O: ΔE = 0.50 ± 0.02 eV, activation energy 3.47 ± 0.02 eV
→ C.CC(=O)/C(C)=C/S: ΔE = 0.18 ± 0.02 eV, activation energy 3.75 ± 0.02 eV

CNC1(C(C)C)C=CN1
→ CN/C(=C/C=N)C(C)C: ΔE = -0.99 ± 0.03 eV, activation energy 0.80 ± 0.03 eV
→ CN/C(=C\C=N)C(C)C: ΔE = -1.19 ± 0.03 eV, activation energy 0.88 ± 0.03 eV
→ C=N.CC(C)C1=CCN1: ΔE = 0.83 ± 0.03 eV, activation energy 2.37 ± 0.03 eV

NCCC1=CN1
→ C=C1CN1.C=N: ΔE = -0.15 ± 0.02 eV, activation energy 1.82 ± 0.02 eV
→ C=C1C=N1.CN: ΔE = 0.22 ± 0.02 eV, activation energy 2.69 ± 0.09 eV

[SiH3]C/C=C/c1ccco1
→ C1=CO/C(=C/C2C[SiH2]2)C1: ΔE = 1.30 ± 0.03 eV, activation energy 2.47 ± 0.03 eV
→ [SiH3]C[C@H]1C=C2OC=C[C@@H]21: ΔE = 2.04 ± 0.03 eV, activation energy 2.62 ± 0.03 eV
→ C1=CC2[SiH2]CCC=C2O1: ΔE = -0.21 ± 0.03 eV, activation energy 2.64 ± 0.09 eV
→ [SiH3]/C=C/C=C1\CC=CO1: ΔE = 0.64 ± 0.03 eV, activation energy 3.45 ± 0.03 eV
→ [SiH3]C[C@H]1C=C2C=C[C@@H]1O2: ΔE = 3.31 ± 0.03 eV, activation energy 3.77 ± 0.03 eV
→ O=CC=C=C/C=C/C[SiH3]: ΔE = 1.35 ± 0.03 eV, activation energy 4.02 ± 0.03 eV
→ O=C[C@H]1C=C=C[C@H]1C[SiH3]: ΔE = 3.32 ± 0.09 eV, activation energy 4.16 ± 0.03 eV
→ O/C=C\C=C=C=CC[SiH3]: ΔE = 1.87 ± 0.03 eV, activation energy 4.58 ± 0.03 eV
→ O=CCC=C=C=CC[SiH3]: ΔE = 1.90 ± 0.03 eV, activation energy 4.98 ± 0.03 eV